Calculated reactions, lowest barriers found (electronic energies, gas phase; products apart; closed-shell steps only)

reaction, reaction energy, barrier (kcal/mol)
C/C=C\C(Br)(CCC)SNC >> Br.C=C/C=C(\CCC)SNC  13.6 ± 0.8  33.3 ± 0.8
C/C=C\C(Br)(CCC)SNC >> CNS[C@]1(Br)CCC[C@H](C)C1  -25.3 ± 0.8  107.5 ± 0.8
CC(N)(C#N)C#N >> CC(=N)C#N.[C-]#[NH+]  31.5 ± 0.5  57.4 ± 0.5
CC(N)(C#N)C#N >> CC1(N)N=C1C#N  31.8 ± 0.5  65.5 ± 0.5
CC(N)(C#N)C#N >> C=C(C#N)C#N.N  13.9 ± 0.5  74.2 ± 0.5
C[BH2-][SH+]CCCl >> BSCCCl.C  -11.6 ± 0.4  28.4 ± 0.4
C[BH2-][SH+]CCCl >> C=C.CBS.Cl  -0.5 ± 0.4  61.6 ± 0.5
C[BH2-][SH+]CCCl >> C=C[SH+][BH2-]C.Cl  21.0 ± 0.4  66.8 ± 0.4
C[BH2-][SH+]CCCl >> C[SH+][BH2-]CCCl  -1.6 ± 0.4  81.8 ± 0.5
C=C(ONC)C(=C)C(C)=O >> C=C1O[NH+](C)C/C1=C(/C)[O-]  20.4 ± 0.7  28.5 ± 0.7
C=C(ONC)C(=C)C(C)=O >> C=C(C(C)=O)C(C)=O.C=N  -29.6 ± 0.7  29.7 ± 0.7
C=C(ONC)C(=C)C(C)=O >> CNOC1=C(C(C)=O)CC1  1.8 ± 0.7  40.1 ± 0.7
C=C(ONC)C(=C)C(C)=O >> C=CC(=C)ON(C)C(C)=O  -12.1 ± 0.7  69.5 ± 0.7
CO[C@]1(N)OC[C@H]1O >> C=O.CO/C(N)=C/O  21.9 ± 0.6  34.4 ± 0.6
CO[C@]1(N)OC[C@H]1O >> COC(=N)C(O)CO  -12.7 ± 0.6  36.4 ± 0.6
CO[C@]1(N)OC[C@H]1O >> C=CO.COC(N)=O  -17.8 ± 0.6  52.2 ± 0.6
CO[C@]1(N)OC[C@H]1O >> COCC(O)C(N)=O  -27.9 ± 0.6  66.7 ± 0.6
CO[C@]1(N)OC[C@H]1O >> COC(N)(C=O)OC  0.1 ± 0.6  85.2 ± 0.6
CS(=O)(=O)CC(N)(C#N)Cc1ccccc1 >> CS(=O)(O)=CC(N)(C#N)Cc1ccccc1  48.5 ± 1.1  66.0 ± 1.1